[4+2] cycloaddition, calculated (gas phase, electronic energies; relative to separate molecules; machine-learned potential)

(barrier, reaction energy; eV)
COc1ccc(C(C)=O)cc1.c1ccoc1 → COC1=C[C@@H]2C(C(C)=O)=C[C@H]1[C@@H]1OC=C[C@@H]12: 1.91 ± 0.03, +0.69 ± 0.03
CC(=O)OCC=O.c1ccncc1 → C[C@@]1(OCC=O)O[C@@H]2C=C[C@H]1N=C2: 2.38 ± 0.04, +1.47 ± 0.04
C#CCC=O.C=CC(=C)OC → COC1=CCC=C(CC=O)C1: 1.16 ± 0.02, -2.63 ± 0.02
C1=CCC=C1.CC(=O)S(C)=O → CS(=O)C1(C)OC2C=CC1C2: 0.77 ± 0.03, -0.41 ± 0.03
O=CCC1CO1.c1c[nH]cn1 → C1=N[C@@H]2N[C@H]1[C@@H](C[C@@H]1CO1)O2: 1.30 ± 0.03, +0.41 ± 0.03
C1=CCC=C1.COC(C)=O → CO[C@@]1(C)O[C@@H]2C=C[C@H]1C2: 1.62 ± 0.02, +0.36 ± 0.02